Easiest reactions found, calculated (gas phase, electronic energies; products apart; ±0.7 kcal/mol)

reaction, barrier, reaction energy (kcal/mol)
C=CO[C@@]1(Cl)C[C@@H](C)C1=C >> CC1CC(Cl)=C1CCC=O  36  -18
C=CO[C@@]1(Cl)C[C@@H](C)C1=C >> C=C1C(Cl)=CC1C.CC=O  48  7
C=CO[C@@]1(Cl)C[C@@H](C)C1=C >> C=C=O.CC1=C(Cl)CC1C  50  2
C=CO[C@@]1(Cl)C[C@@H](C)C1=C >> C#C.C=C1[C@H](C)C[C@@]1(O)Cl  82  29
C=CO[C@@]1(Cl)C[C@@H](C)C1=C >> C=C1[C@@H]2CCCO[C@@]1(Cl)C2  108  -15
C[C@@]1(C#CP)C[C@@]1(N)O >> CC(=C=CP)CC(=N)O  29  -20
C[C@@]1(C#CP)C[C@@]1(N)O >> CC(C#CP)CC(N)=O  36  -33
C[C@@]1(C#CP)C[C@@]1(N)O >> C[C@@]1(C#CP)C[C@@]1([NH3+])[O-]  41  28
C[C@@]1(C#CP)C[C@@]1(N)O >> CC(C)(C#CP)C(N)=O  44  -34
C[C@@]1(C#CP)C[C@@]1(N)O >> CC1(C#CP)CC1=N.O  68  25
C#CC(C)(O)N(C)C(=C)CO >> C/N=C(/CO)CC=C=C(C)O  31  -17
C#CC(C)(O)N(C)C(=C)CO >> C#C.C=C(CO)N(C)C(C)=O  48  -6
C#CC(C)(O)N(C)C(=C)CO >> C#C[C@@](C)(O)N(C)[C@@]1(C)CO1  49  6
C#CC(C)(O)N(C)C(=C)CO >> C#CC(=C)O.C/N=C(\C)CO  50  6
C#CC(C)(O)N(C)C(=C)CO >> C=C(CO)N(C)C1(C)OC1=C  55  -4
C#CC(C)(O)N(C)C(=C)CO >> C=C=C(C)O.C=NC(=C)CO  56  12